Isomers, calculated energies in eV (gas phase, electronic energies; best shapes found; machine-learned potential)

| isomer | energy |
|---|---|
| C[C@@H]1CC(=C=O)C[C@]1(C)F | 0.00 |
| C=C1C/C(=C/O)CC1(C)F | 0.40 ± 0.03 |
| C=C(C=O)C/C(C)=C(/C)F | 0.60 ± 0.03 |
| CC1(F)CC(=C=O)C1(C)C | 0.83 ± 0.03 |
| C[C@@]12C[C@]1(C=O)C[C@]2(C)F | 0.86 ± 0.03 |

---

| isomer | energy |
|---|---|
| Nc1onc(CN=S)c1CO | 0.00 |
| N=c1o[nH]c(/C=[NH+]\[S-])c1CO | 0.16 ± 0.09 |
| N=c1o[nH]c(CN=S)c1CO | 0.73 ± 0.09 |
| N=C1O[NH+]=C2CN([S-])C12CO | 1.91 ± 0.09 |

---

| isomer | energy |
|---|---|
| CCCC(C#N)N(C)[SiH3] | 0.00 |
| CCC/C(=N\[SiH3])C(C)=N | 0.02 ± 0.03 |
| CCCC(=C=N)N(C)[SiH3] | 1.15 ± 0.03 |
| CCCC1(N(C)[SiH3])C=N1 | 1.61 ± 0.03 |

---

| isomer | energy |
|---|---|
| CC(CC[N+](=O)[O-])P(C)(C)=O | 0.00 |
| CC(CCON=O)P(C)(C)=O | 0.18 ± 0.03 |
| CC(C/C=[N+](/[O-])O)P(C)(C)=O | 0.61 ± 0.03 |

---

| isomer | energy |
|---|---|
| CC1(C#N)CP1 | 0.00 |
| C=C(C#N)PC | 0.06 ± 0.02 |
| C=C(C#N)CP | 0.18 ± 0.02 |
| CC12CP1C2=N | 0.87 ± 0.02 |
| C[C@@]12P[C@H]1C2=N | 1.71 ± 0.02 |

---

| isomer | energy |
|---|---|
| CCC(C)C(=O)N=[N+]=[N-] | 0.00 |
| CCC(C)c1nnno1 | 0.54 ± 0.03 |
| CCC(C)/N=N\N=C=O | 0.66 ± 0.03 |

---

| isomer | energy |
|---|---|
| BOc1cc[nH]c1C | 0.00 |
| BOC1=C(C)N=CC1 | 0.61 ± 0.02 |
| BOC1(C)N=CC1=C | 1.66 ± 0.02 |
| BO[C@@]12C[C@@H]1NC2=C | 2.49 ± 0.02 |
| BO[C@@]12C[C@@H]1N=C2C | 2.58 ± 0.02 |
| BO[C@@]12C=N[C@]1(C)C2 | 2.68 ± 0.02 |

---

| isomer | energy |
|---|---|
| C/C(C=N)=C(\Cl)C(C)(C)N | 0.00 |
| CC1=CNC1(Cl)C(C)(C)N | 0.42 ± 0.03 |
| C=C=CNC(Cl)C(C)(C)N | 0.64 ± 0.03 |
| CC(C)(N)[C@@]1(Cl)N2C[C@@]21C | 1.03 ± 0.03 |

---

| isomer | energy |
|---|---|
| CC1(O)SCC1=N | 0.00 |
| CC(=O)C1(S)CN1 | 0.41 ± 0.02 |
| CC1(O)NCC1=S | 0.56 ± 0.02 |
| C=C(O)C1(S)CN1 | 0.83 ± 0.02 |
| C[C@@]1(O)S[C@]12CN2 | 1.13 ± 0.02 |

---

| isomer | energy |
|---|---|
| C[C@@H]1NS[C@@](C)(C=O)[C@@H]1S | 0.00 |
| CC1=C(S)[C@H](C)NS[C@@H]1O | 0.26 ± 0.03 |
| C[C@@H]1NS[C@H](O)[C@@H]2CS[C@@H]21 | 0.29 ± 0.03 |
| C=C1[C@@H](O)SN[C@@H](C)[C@H]1S | 0.30 ± 0.03 |
| C=C[C@@H](S)C(=C)[C@@H](O)SN | 1.10 ± 0.03 |
| C/C(=C/O)[C@H](S)[C@H](C)N=S | 1.51 ± 0.09 |